Calculated reaction energies (electronic energies, gas phase; products apart; closed-shell steps only; machine-learned potential, ±0.7 kcal/mol)

From CN[C@H](C)C#C[C@@H](F)C=O

| product | reaction energy (kcal/mol) |
|---|---|
| CNC(C)=C=C1[C@@H](O)[C@@H]1F | +21.5 |
| CNC(C)c1cc(F)co1 | -32.7 |
| CNC(C)C1=C=C(F)CO1 | +19.8 |
| CNC(C)C#C/C(F)=C\O | +2.7 |
| CNC(C)=C=C=CC=O.F | -1.4 |
| CNC(C)C#CC=C=O.F | +4.5 |


From CC[N+](C)(C)CCCO

| product | reaction energy (kcal/mol) |
|---|---|
| CCN(C)CCC[OH+]C | +43.6 |